Calculated barriers (electronic energies, gas phase; machine-learned potential)

reaction, barrier (kcal/mol)
C=C/C(C)=C(\C)OCC >> CCOC1(C)CC=C1C  41.1 ± 0.4
C=C/C(C)=C(\C)OCC >> C=C.C=CC(C)C(C)=O  48.4 ± 0.4
C=C/C(C)=C(\C)OCC >> C=C.C=C/C(C)=C(\C)O  70.2 ± 0.4
C=C/C(C)=C(\C)OCC >> C/C=C(/C)[C@]1(C)O[C@@H]1C  73.2 ± 0.6
C=C/C(C)=C(\C)OCC >> CCOC1CCC=C1C  77.0 ± 0.4
C=C1C(=O)C1N=C=C=CO >> N#C/C(=C\O)CC1=CC1=O  12.3 ± 0.7
C=C1C(=O)C1N=C=C=CO >> C=C1C(=O)C1NC#CC=O  43.1 ± 0.7
C=C1C(=O)C1N=C=C=CO >> C#CC(=O)/C=N/C=C=CO  45.3 ± 0.7